Computed reactant, transition state and product (electronic energies, gas phase; from a machine-learned potential, ±0.6 kcal/mol)

N[SiH2]C[C@H]1CNC[C@H]1N → N=CCNCCC[SiH2]N

Reactant (Å):
N 2.48 2.59 1.43
Si 1.43 1.26 1.64
C 0.76 0.48 0.07
C -0.17 -0.71 0.33
C -1.57 -0.26 0.71
N -2.15 0.16 -0.57
C -1.54 -0.66 -1.63
C -0.49 -1.53 -0.94
N 0.57 -1.91 -1.84
H 2.12 3.51 1.23
H 3.40 2.48 1.03
H 0.31 1.75 2.47
H 2.17 0.20 2.36
H 1.63 0.17 -0.51
H 0.24 1.23 -0.53
H 0.26 -1.36 1.10
H -2.11 -1.10 1.17
H -1.58 0.57 1.42
H -3.15 0.08 -0.57
H -2.26 -1.27 -2.17
H -1.04 -0.01 -2.37
H -0.97 -2.45 -0.60
H 1.06 -1.09 -2.18
H 1.25 -2.50 -1.38

Transition state (Å), 96.2 kcal/mol above it:
N 2.70 2.52 1.38
Si 1.64 1.21 1.62
C 0.86 0.45 0.09
C -0.08 -0.68 0.45
C -1.51 -0.28 0.74
N -2.09 0.20 -0.52
C -1.57 -0.56 -1.66
C -0.71 -1.71 -1.20
N 0.36 -2.20 -1.96
H 2.35 3.44 1.17
H 3.62 2.38 0.98
H 0.54 1.69 2.49
H 2.39 0.13 2.30
H 1.68 0.08 -0.55
H 0.32 1.21 -0.48
H 0.32 -1.38 1.19
H -2.04 -1.15 1.15
H -1.56 0.51 1.48
H -3.09 0.18 -0.48
H -2.37 -0.97 -2.27
H -0.96 0.08 -2.30
H -1.23 -2.48 -0.63
H 0.64 -1.46 -2.60
H 0.42 -1.53 -0.71

Product (Å), at +13.1 kcal/mol:
N 1.80 3.42 1.49
Si 1.17 1.84 1.69
C 1.31 0.74 0.19
C 0.85 -0.71 0.39
C -0.65 -0.84 0.64
N -1.44 -0.17 -0.39
C -1.37 -0.79 -1.70
C -1.76 -2.25 -1.71
N -1.06 -3.23 -2.14
H 1.25 4.12 1.02
H 2.78 3.56 1.32
H -0.25 2.00 2.09
H 1.91 1.18 2.79
H 2.36 0.74 -0.11
H 0.75 1.19 -0.63
H 1.37 -1.16 1.23
H -0.89 -1.91 0.73
H -0.90 -0.37 1.59
H -2.40 -0.09 -0.09
H -2.04 -0.24 -2.37
H -0.36 -0.68 -2.10
H -2.73 -2.48 -1.29
H -0.17 -2.89 -2.50
H 1.12 -1.31 -0.49

Bond lengths, start to saddle to product (Å; atoms in order): C4–C8 1.55, 2.05, 3.68; N9–H24 1.01, 1.42, 3.34; C4–H24 2.85, 1.53, 1.09


C[C@@H]1CO[C@H](F)C1 → CC1C=COC1.F (loss of hydrogen fluoride)

Reactant (Å):
C 1.44 0.51 -1.10
C 0.48 -0.38 -0.34
C -0.95 -0.33 -0.87
O -1.75 -0.76 0.23
C -1.22 -0.20 1.37
F -1.81 1.03 1.61
C 0.27 0.01 1.13
H 2.45 0.43 -0.69
H 1.13 1.55 -1.05
H 1.50 0.22 -2.15
H 0.81 -1.42 -0.39
H -1.23 0.69 -1.15
H -1.14 -1.00 -1.70
H -1.49 -0.83 2.22
H 0.88 -0.59 1.81
H 0.51 1.06 1.30

Transition state (Å), 52.6 kcal/mol above it:
C 1.44 0.48 -1.07
C 0.50 -0.48 -0.37
C -0.93 -0.39 -0.90
O -1.79 -0.71 0.25
C -1.11 -0.49 1.32
F -1.27 1.66 1.54
C 0.26 -0.18 1.11
H 2.44 0.41 -0.64
H 1.10 1.50 -0.94
H 1.52 0.26 -2.13
H 0.86 -1.51 -0.49
H -1.19 0.64 -1.17
H -1.19 -1.08 -1.69
H -1.63 -0.61 2.25
H 0.98 -0.48 1.86
H -0.11 0.98 1.29

Product (Å), at +14.2 kcal/mol:
C 1.37 0.46 -0.98
C 0.47 -0.61 -0.37
C -0.97 -0.53 -0.89
O -1.84 -0.85 0.23
C -1.08 -0.68 1.34
F -0.52 2.45 1.20
C 0.22 -0.49 1.12
H 2.38 0.40 -0.56
H 0.98 1.46 -0.78
H 1.45 0.33 -2.06
H 0.90 -1.59 -0.58
H -1.21 0.49 -1.20
H -1.20 -1.23 -1.69
H -1.62 -0.74 2.27
H 0.98 -0.40 1.88
H -0.43 1.53 1.30

Bond lengths, start to saddle to product (Å; atoms in order): C5–F6 1.39, 2.17, 3.18; C7–H16 1.09, 1.24, 2.13; F6–H16 2.34, 1.37, 0.93